Lowest calculated barriers found (electronic energies, gas phase; relative to separate molecules; products apart, ions in contact; closed-shell steps only; from a machine-learned potential)

reaction, barrier, reaction energy (kJ/mol)
C=C[C@@H](N)[C@](F)(CN)C(C)C>>C=C/C(N)=C(\CN)C(C)C.F,257 ± 3,41 ± 3
C=C[C@@H](N)[C@](F)(CN)C(C)C>>CC1(C)CC[C@@H](N)[C@]1(F)CN,423 ± 4,-83 ± 3
CCSC1CCN=C1F>>CC=S.FC1=CCCN1,211 ± 3,137 ± 3
CCSC1CCN=C1F>>CCS.FC1=CCC=N1,251 ± 3,101 ± 3
CCSC1CCN=C1F>>CCS[C@@]12CCN1[C@@H]2F,334 ± 9,171 ± 3
CCSC1CCN=C1F>>C=CC(F)(N=C)SCC,383 ± 9,103 ± 3
CCSC1CCN=C1F>>CCSC1CN=C(F)C1,408 ± 3,-1 ± 3
C=CC(=C)C#N.Oc1ccno1>>C=CC(=C)C(=N)C1C=NOC1=O,106 ± 4,-31 ± 4
C=CC(=C)C#N.Oc1ccno1>>C=C[C@@](C)(C#N)[C@H]1C=NOC1=O,114 ± 4,-90 ± 4
C=CC(=C)C#N.Oc1ccno1>>C=C(C#N)[C@@H](C)[C@H]1C=NOC1=O,118 ± 4,-110 ± 4
C=CC(=C)C#N.Oc1ccno1>>N#CC1=CC[C@@]2(O)ON=C[C@H]2C1,137 ± 4,-118 ± 4
C=CC(=C)C#N.Oc1ccno1>>C=CC1=C=N[C@@]2(O)ON=C[C@H]2C1,197 ± 4,106 ± 4
C=CC(=C)C#N.Oc1ccno1>>C=CC(=C=N)Cc1cnoc1O,239 ± 4,6 ± 4
C=CC(O)(Cl)/C(=N/O)SCC>>C=CC(=O)/C(=N/O)SCC.Cl,113 ± 3,23 ± 3
C=CC(O)(Cl)/C(=N/O)SCC>>C=CC(=O)C(Cl)(NO)SCC,128 ± 3,20 ± 3
C=CC(O)(Cl)/C(=N/O)SCC>>C=CC(=O)/C(=N/O)[SH+]CC.[Cl-],143 ± 3,132 ± 3
CCNSCS>>C=S.CCNS,168 ± 2,120 ± 2
CCNSCS>>CCNCSS,250 ± 2,-42 ± 2
CCNSCS>>C=C.NSCS,326 ± 2,90 ± 2
CCNSCS>>CCNSC=S.[H][H],362 ± 2,110 ± 2
ON1C=CNC=C1>>OC1C=[NH+][CH-]C=N1,82 ± 2,-102 ± 2
ON1C=CNC=C1>>ON1[C@@H]2C=NC[C@@H]21,293 ± 2,37 ± 2
CC(=O)[O+]1CC1CCO>>CC(=O)/[O+]=C(\C)CCO,132 ± 2,-119 ± 2
CC(=O)[O+]1CC1CCO>>COC(=O)C[CH+]CCO,283 ± 9,27 ± 2
O[C@@]1(Cl)O[C@H]2CN21>>O=CC/N=C(\O)Cl,113 ± 2,-143 ± 2
O[C@@]1(Cl)O[C@H]2CN21>>Cl.O=C1OC2CN12,115 ± 2,-24 ± 2
O[C@@]1(Cl)O[C@H]2CN21>>C1=NC1.O=C(O)Cl,186 ± 2,-15 ± 2
O[C@@]1(Cl)O[C@H]2CN21>>O=C(Cl)OC1CN1,264 ± 2,-112 ± 2
CSSC(Cl)C(C)C>>CSSC=C(C)C.Cl,183 ± 2,63 ± 2
CSSC(Cl)C(C)C>>CC(C)=CCl.CSS,248 ± 3,95 ± 2
CSSC(Cl)C(C)C>>CSS[C@@H](C)[C@@H](C)Cl,284 ± 2,-5 ± 2
CSSC(Cl)C(C)C>>C=S.CC(C)C(S)Cl,316 ± 2,141 ± 2
C1=CN(c2ccncc2)C=CN1>>C1=NCC=[N+](c2ccncc2)[CH-]1,317 ± 9,78 ± 4
C1=CN(c2ccncc2)C=CN1>>C1=NC[C@@H]2[C@H]1N2c1ccncc1,317 ± 4,48 ± 4
C[C@@H]1N[C@@]1(N)C(C)(C)C>>CC(N)C(=N)C(C)(C)C,203 ± 9,-56 ± 3
CCSC(N)=C=NC>>C/N=C/C(N)=S.C=C,165 ± 2,-29 ± 2
CCSC(N)=C=NC>>CCSC(C)(N)C#N,190 ± 9,-131 ± 2
CCSC(N)=C=NC>>C=N/[C-]=C(/N)[SH+]CC,265 ± 2,250 ± 2
CCSC(N)=C=NC>>CC[SH+]C([NH-])=C=NC,282 ± 3,244 ± 2